Addition, calculated (electronic energies, gas phase; relative to separate molecules; closed-shell steps only)

(reaction energy, barrier; kJ/mol)
C#N.CC(=O)NC(F)(F)F → CC(=O)N(C=N)C(F)(F)F: -15 ± 3, 271 ± 3
C1=CCC=C1.CCNC(C)=O → CC(=O)N[C@@H](C)[C@@H]1C=CCC1: -77 ± 3, 221 ± 9
C=C/C=C/OC.CC(=O)NB(O)O → C=CC(COC)N(B(O)O)C(C)=O: -16 ± 4, 334 ± 4
C=COC.NC(=O)CC1CO1 → CO[C@@H](C)[C@]1(CC(N)=O)CO1: -108 ± 3, 364 ± 3
C=CC=C.CC(=O)NC1CCC1 → C/C=C\CCC(=O)NC1CCC1: -92 ± 4, 220 ± 9
C=CO.NCCC(N)=O → CC(O)OC(=N)CCN: -43 ± 3, 155 ± 3
C#CCNC(C)=O.Nc1ccccc1 → C#CCN[C@@](C)(O)[C@@H]1C=CC=CC1=N: 114 ± 4, 169 ± 4
C=CN(C)C.NC(=O)C[SiH3] → CN(C)CC[SiH2]CC(N)=O: -113 ± 3, 138 ± 3
C=C(S)CO.O=c1o[nH]cc1O → OCC(=S)CC1(O)ONC=C1O: 9 ± 4, 96 ± 4
C=CCNC(C)=O.CS → CSCCCNC(C)=O: -105 ± 3, 225 ± 9